Calculated reactions, lowest barriers found (electronic energies, gas phase; reactants and products apart)

Reactions of C=COC.O=C=CC1CO1
→ COCCC(=O)/C=C1\CO1: barrier 35.8 ± 2.0 kcal/mol, ΔE = -22.2 ± 0.4 kcal/mol


Reactions of CC(=O)C=C=O.CN
→ C[NH2+]C(=O)/C=C(\C)[O-]: barrier 4.3 ± 0.6 kcal/mol, ΔE = -4.4 ± 0.6 kcal/mol
→ CNC(C)(O)C=C=O: barrier 33.5 ± 0.6 kcal/mol, ΔE = -4.3 ± 0.6 kcal/mol
→ CNC(=O)/C=C(\C)O: barrier 42.8 ± 0.6 kcal/mol, ΔE = -29.6 ± 0.6 kcal/mol


Reactions of CN.O=C=CO
→ CNC(O)[C]O: barrier 32.2 ± 0.4 kcal/mol, ΔE = 11.3 ± 0.4 kcal/mol
→ NCC(O)C=O: barrier 36.5 ± 2.1 kcal/mol, ΔE = -41.4 ± 0.4 kcal/mol


Reactions of CN.O=C=CC(F)F
→ CNC(=O)/C=C/F.F: barrier 23.0 ± 0.6 kcal/mol, ΔE = -24.4 ± 0.6 kcal/mol
→ NCC(=O)CC(F)F: barrier 58.0 ± 0.6 kcal/mol, ΔE = -31.6 ± 0.6 kcal/mol


Reactions of CN.O=C=Cc1ccc(Cl)cc1
→ CNC(=O)Cc1ccc(Cl)cc1: barrier 36.6 ± 0.8 kcal/mol, ΔE = -41.4 ± 0.8 kcal/mol
→ NCC(=O)/C=C1/C=CC(Cl)=CC1: barrier 65.3 ± 0.8 kcal/mol, ΔE = -2.2 ± 0.8 kcal/mol


Reactions of CN.O=C=CCF
→ CN.OC#CCF: barrier 32.3 ± 0.5 kcal/mol, ΔE = 32.6 ± 0.5 kcal/mol
→ CNCC=C=O.F: barrier 50.4 ± 0.5 kcal/mol, ΔE = -6.0 ± 0.5 kcal/mol